Calculated reactions and barriers (electronic energies, gas phase; products apart; closed-shell steps only; ±3 kJ/mol)

C=C=N/N=[C:1]1\[O:2][CH2:3][CH:4]1N → C=C=NN=[C:1]=[O:2].N[CH:4]=[CH2:3] (retro-[2+2] cycloaddition): broken C1–C4, O2–C3; ΔE = +5 kJ/mol; Ea = 231 kJ/mol

C=C=N/N=[C:1]1\[O:2]C[CH:3]1N → C=C=NN=[C:1]=[C:3](N)C[OH:2] (rearrangement): broken C1–O2, C3–H4; formed O2–H4; ΔE = +55 kJ/mol; Ea = 382 kJ/mol

C=C=N/[N:1]=C1\OC[CH:2]1N → C=C=N[NH:1]C1=[C:2](N)CO1 ([1,3] hydrogen shift): broken C2–H3; formed N1–H3; ΔE = +83 kJ/mol; Ea = 383 kJ/mol

C=C(Cl)[C:3](C(=[CH2:1])[OH:2])=[O:4] → C=C(Cl)[C:3]1([OH:4])C(=[O:2])[CH2:1]1 (rearrangement): broken O2–H5; formed C1–C3, O4–H5; ΔE = +125 kJ/mol; Ea = 163 kJ/mol

C=C(Cl)C(=O)C(=[CH2:1])[OH:2] → C=C(Cl)C(=O)C([CH3:1])=[O:2] ([1,3] hydrogen shift): broken O2–H3; formed C1–H3; ΔE = -24 kJ/mol; Ea = 274 kJ/mol

CC#CC(=[O:1])[C@H:2]1O[C@:3]1(C)[NH:4]C → CC#C/C([OH:1])=[CH:2]/O/[C:3](C)=[N:4]/C (rearrangement): broken C2–C3, N4–H5; formed O1–H5; ΔE = -33 kJ/mol; Ea = 128 kJ/mol